Substituent effects on [R]C=C=O with ammonium (addition), computed (gas phase, electronic energies; relative to the pair in contact; lowest routes found; ±0.4 kcal/mol)

R = hydroxy: O=C=CO.[NH4+] → [NH3+]/C(O)=C\O

| R | barrier relative to R = H (kcal/mol) | reaction energy (kcal/mol) |
|---|---|---|
| amino | -3.4 | -8.5 |
| methoxymethyl | -2.3 | -11.6 |
| 2-thienyl | -1.0 | -2.5 |
| H | 0.0 | -1.6 |
| hydroxy | 0.8 | -10.0 |
| chloro | 1.2 | -8.3 |
| dihydroxyboryl | 3.3 | -1.3 |
| trifluoromethoxy | 6.0 | -6.9 |
(R = H: 46.2 kcal/mol)